Computed activation energies (electronic energies, gas phase; relative to separate molecules)

Reactant: CNN/C(C)=C(\F)C(C)(C)C
Product: C=N.CC(=N)C(F)C(C)(C)C
Barrier: 166 ± 3 kJ/mol

Reactant: CNN/C(C)=C(\F)C(C)(C)C
Product: C=C(C)C.CNN/C(C)=C\F
Barrier: 465 ± 3 kJ/mol

Reactant: N=C1CCC1N.O=NC1=CC1
Product: N=C1[C@H](N)C[C@H]1[C@H]1C/C1=N/O
Barrier: 166 ± 3 kJ/mol

Reactant: CC[C@H]1C[C@@]1(F)OC#CCl
Product: CC/C=C(/F)CC(Cl)=C=O
Barrier: 193 ± 3 kJ/mol

Reactant: CC[C@H]1C[C@@]1(F)OC#CCl
Product: C=C(F)C(CC)C(Cl)=C=O
Barrier: 202 ± 3 kJ/mol

Reactant: CC[C@H]1C[C@@]1(F)OC#CCl
Product: CCC1C=C1F.O=C=CCl
Barrier: 218 ± 3 kJ/mol

Reactant: CC[C@H]1C[C@@]1(F)OC#CCl
Product: CC[C@H]1[C@H]2[C@H](Cl)[C]O[C@]21F
Barrier: 245 ± 9 kJ/mol

Reactant: CC[C@H]1C[C@@]1(F)OC#CCl
Product: CCC1C=C1OC#CCl.F
Barrier: 335 ± 3 kJ/mol

Reactant: CC[C@H]1C[C@@]1(F)OC#CCl
Product: CCC1=C(OC#CCl)C1.F
Barrier: 336 ± 3 kJ/mol